Computed reactions, easiest found (gas phase, no zero-point energy; reactants and products apart; from a machine-learned potential)

reaction, barrier, reaction energy (kJ/mol)
C=C=CS.Cc1nc[nH]c1N>>C=C1[C@@H](S)[C@@]2(N)N[C@@H]1N=C2C  76 ± 3  -102 ± 3
C=C=CS.Cc1nc[nH]c1N>>C=C(C=S)[C@@]1(C)N=CN[C@@H]1N  111 ± 4  -84 ± 3
C=C=CS.Cc1nc[nH]c1N>>CC1(C/C=C/S)N=CNC1=N  126 ± 3  -139 ± 3
C=C=CS.Cc1nc[nH]c1N>>C=C(C=S)[C@@]1(N)NC=N[C@@H]1C  130 ± 4  -83 ± 3
C=C=CS.Cc1nc[nH]c1N>>C[C@@H]1N=CN[C@@]1(N)CC#CS  191 ± 3  -32 ± 3
C=C=CS.Cc1nc[nH]c1N>>C#C[C@@H](S)[C@@]1(N)NC=N[C@@H]1C  191 ± 3  -18 ± 3
C=C(N)C(C)(C=O)SC>>C/C(N)=C(/C)C=O.C=S  153 ± 3  75 ± 3
C=C(N)C(C)(C=O)SC>>C/C(N)=C(\C)C=O.C=S  158 ± 3  63 ± 3
C=C(N)C(C)(C=O)SC>>C=C(N)/C(C)=C/O.C=S  186 ± 3  135 ± 3
C=C(N)C(C)(C=O)SC>>C=C1N[C@@H](O)[C@@]1(C)SC  235 ± 3  42 ± 3
C=C(N)C(C)(C=O)SC>>CS[C@@]1(C)C(=N)C[C@H]1O  237 ± 3  36 ± 3
C=C(N)C(C)(C=O)SC>>CSC(C)(C=O)C(C)=N  263 ± 3  -15 ± 3
C=C(N)C(C)(C=O)SC>>CSC1(C)COCC1=N  350 ± 9  2 ± 3